Loss of hydrogen sulfide, calculated (gas phase, electronic energies; products apart; closed-shell steps only)

barrier, reaction energy in kJ/mol
- CCC(O)(S)CCC=O → CCC(=O)CCC=O.S: 188 ± 3, 27 ± 3
- C/C=C1/B(CCS)OC1C → C=CB1OC(C)/C1=C\C.S: 282 ± 3, 82 ± 3
- O/C=C1\NNCC1(O)S → O=C1CNN/C1=C\O.S: 169 ± 3, 27 ± 3
- C=N[C@@H]1CO[C@](O)(F)CN1S → C=NC1=NCC(O)(F)OC1.S: 281 ± 9, -4 ± 3
- CCC(S)CCN=S → CC/C=C/CN=S.S: 294 ± 9, 99 ± 9
- CN1[C@@H](S)[C@@]1(C)N → C/N=C/C(C)=N.S: 125 ± 2, -14 ± 2